Calculated reactions, lowest barriers found (electronic energies, gas phase; relative to separate molecules; products apart, ions in contact; closed-shell steps only)

Reactant: C/C(Cl)=C/[SiH3]
Product: C#CC.[SiH3]Cl
Reaction energy: 0.41 ± 0.02 eV
Barrier: 2.40 ± 0.02 eV

Reactant: COC#CN1OCC(S)C1=O
Product: COC=C=NC(=O)C(S)C=O
Reaction energy: -1.83 ± 0.03 eV
Barrier: 1.78 ± 0.03 eV

Reactant: COC#CN1OCC(S)C1=O
Product: CO[C][C@@H]1S[C@H]2CON1C2=O
Reaction energy: 0.87 ± 0.03 eV
Barrier: 1.88 ± 0.03 eV

Reactant: COC#CN1OCC(S)C1=O
Product: CO[C]C#N.O=C1OCC1S
Reaction energy: -0.29 ± 0.03 eV
Barrier: 1.95 ± 0.04 eV

Reactant: COC#CN1OCC(S)C1=O
Product: COC#CN1OCC(S)=C1O
Reaction energy: 0.83 ± 0.03 eV
Barrier: 3.24 ± 0.03 eV

Reactant: CNP/C=C\N=C/C/N=C\O
Product: CN[PH]1=CC=NC1C/N=C\O
Reaction energy: -0.32 ± 0.03 eV
Barrier: 0.83 ± 0.03 eV

Reactant: CNP/C=C\N=C/C/N=C\O
Product: CN/P=C\C=N/CC/N=C\O
Reaction energy: -0.39 ± 0.03 eV
Barrier: 1.29 ± 0.04 eV

Reactant: CNP/C=C\N=C/C/N=C\O
Product: CNPC/C=N/C=C/N=C\O
Reaction energy: -0.10 ± 0.03 eV
Barrier: 2.58 ± 0.04 eV

Reactant: CNP/C=C\N=C/C/N=C\O
Product: C=CN=C=CPNC.N=CO
Reaction energy: 0.79 ± 0.03 eV
Barrier: 3.23 ± 0.03 eV

Reactant: CO/C([O-])=C(\C)Cl
Product: [CH2-]OC(=O)C(C)Cl
Reaction energy: 1.22 ± 0.02 eV
Barrier: 1.63 ± 0.02 eV

Reactant: CO/C([O-])=C(\C)Cl
Product: CO/C(C)=C(\[O-])Cl
Reaction energy: 0.04 ± 0.02 eV
Barrier: 1.92 ± 0.02 eV

Reactant: CO/C([O-])=C(\C)Cl
Product: C=CC(=O)OC.[Cl-]
Reaction energy: -1.24 ± 0.02 eV
Barrier: 1.95 ± 0.02 eV

Reactant: CO/C([O-])=C(\C)Cl
Product: C[C-](Cl)C1(O)CO1
Reaction energy: 1.96 ± 0.02 eV
Barrier: 2.77 ± 0.02 eV

Reactant: CO/C([O-])=C(\C)Cl
Product: [CH2-][OH+]/C([O-])=C(\C)Cl
Reaction energy: 2.99 ± 0.02 eV
Barrier: 3.54 ± 0.02 eV

Reactant: C=C=CN(C=O)CC
Product: C#C[CH-]/[N+](=C\O)CC
Reaction energy: 2.05 ± 0.02 eV
Barrier: 2.17 ± 0.02 eV

Reactant: C=C=CN(C=O)CC
Product: C#CC.C/C=N/C=O
Reaction energy: 1.08 ± 0.02 eV
Barrier: 2.62 ± 0.02 eV

Reactant: C=C=CN(C=O)CC
Product: C#C/C=N/CC.C=O
Reaction energy: 1.96 ± 0.02 eV
Barrier: 3.40 ± 0.02 eV

Reactant: C=C=CN(C=O)CC
Product: C=C1C=NC(CC)O1
Reaction energy: -0.75 ± 0.02 eV
Barrier: 3.48 ± 0.03 eV

Reactant: C=C=CN(C=O)CC
Product: C=C.C=C=CNC=O
Reaction energy: 1.04 ± 0.02 eV
Barrier: 3.84 ± 0.02 eV

Reactant: O=CO[C]C1=CC1O
Product: O=COC#C/C=C/O
Reaction energy: -2.47 ± 0.01 eV
Barrier: 0.05 ± 0.01 eV

Reactant: O=CO[C]C1=CC1O
Product: O=COC#C/C=C\O
Reaction energy: -2.68 ± 0.01 eV
Barrier: 0.19 ± 0.01 eV

Reactant: O=CO[C]C1=CC1O
Product: C#C/C(=C/O)OC=O
Reaction energy: -2.88 ± 0.01 eV
Barrier: 0.57 ± 0.01 eV

Reactant: C[C@@H]1[C@@H](N)[C@@H]1Cl.FC#CN1C=C1
Product: C[C@H]1C(F)=C(N2C=C2)[C@H](Cl)[C@@H]1N
Reaction energy: -3.98 ± 0.04 eV
Barrier: 2.51 ± 0.09 eV

Reactant: C/C=N/N(SC)C(C)N
Product: CC/N=N/SC.CC=N
Reaction energy: 0.77 ± 0.03 eV
Barrier: 2.15 ± 0.03 eV

Reactant: C/C=N/N(SC)C(C)N
Product: C=CNN(SC)C(C)N
Reaction energy: 0.50 ± 0.03 eV
Barrier: 3.20 ± 0.03 eV